[1,3] shift of a group, calculated (electronic energies, gas phase; closed-shell steps only; machine-learned potential, ±3 kJ/mol)

reaction energy in kJ/mol
C=NC(F)C1(F)C[SiH2]C1>>FC/N=C/C1(F)C[SiH2]C1  -3
CC1(CN)SCC2=C1C2>>C/C(CN)=C1/CC12CS2  -45
CC1=NC(C)(C)C(=O)N1C>>COC1=NC(C)=NC1(C)C  +81
CC(=O)/C=C(/[O-])C[Si](C)(C)C>>C=C([O-])C(C(C)=O)[Si](C)(C)C  +77
C[C@]1(C(Cl)=C=S)O[C@@H]1O>>CC1=C(Cl)C(=S)OC1O  -187
CC1(N)CCCC=C1Cl>>CC1=C(Cl)C(N)CCC1  -1